Lowest calculated barriers found (gas phase, electronic energies; reactants and products apart)

{"reactant": "C#CN1OC1N.NSC(N)=C=O", "reactions_kj_mol": [{"product": "NS[C@]1(N)C=C=N[C@@H](N)OC1=O", "barrier": 41, "reaction_energy": -367, "error": 4}, {"product": "N=C(SN)C(=O)C=C=NC(N)O", "barrier": 48, "reaction_energy": -429, "error": 4}, {"product": "C=C(C(=O)C(=N)SN)N1OC1N", "barrier": 95, "reaction_energy": -259, "error": 4, "type": "addition"}, {"product": "NSC1=C([O-])C(N2OC2N)=C[NH2+]1", "barrier": 102, "reaction_energy": -159, "error": 4, "type": "[3+2] cycloaddition"}]}

{"reactant": "O=C(OCCBr)C1CC1", "reactions_kj_mol": [{"product": "C=CBr.O=C(O)C1CC1", "barrier": 227, "reaction_energy": 73, "error": 3}, {"product": "Br.C=COC(=O)C1CC1", "barrier": 269, "reaction_energy": 86, "error": 3, "type": "loss of hydrogen bromide"}, {"product": "C=C(C)C(=O)OCCBr", "barrier": 318, "reaction_energy": -26, "error": 9}, {"product": "O=CC1CC1.O=CCBr", "barrier": 333, "reaction_energy": 135, "error": 3}, {"product": "OC(OCCBr)=C1CC1", "barrier": 338, "reaction_energy": 169, "error": 3, "type": "[1,3] hydrogen shift"}, {"product": "O=C=C1CC1.OCCBr", "barrier": 352, "reaction_energy": 218, "error": 3}]}

{"reactant": "CC[C@H]1O[C@H](O)[Si@H]1C", "reactions_kj_mol": [{"product": "CC[C@@H](O)[Si@H](C)C=O", "barrier": 175, "reaction_energy": -35, "error": 2}, {"product": "CCC1OC=[Si]1C.O", "barrier": 279, "reaction_energy": 167, "error": 2, "type": "loss of water"}, {"product": "CCC(O)/[Si](C)=C/O", "barrier": 288, "reaction_energy": 91, "error": 2}]}

{"reactant": "C=C=C1SC1=S", "reactions_kj_mol": [{"product": "C=C1C(=S)C1=S", "barrier": 116, "reaction_energy": 43, "error": 9, "type": "[1,3] shift of a group"}, {"product": "S=C1C#CCS1", "barrier": 210, "reaction_energy": 113, "error": 2, "type": "[3,3] sigmatropic shift"}, {"product": "C#CC1=C(S)S1", "barrier": 215, "reaction_energy": 96, "error": 2, "type": "[1,5] hydrogen shift"}, {"product": "C#CC(S)=C=S", "barrier": 233, "reaction_energy": -1, "error": 2}, {"product": "C#CC(=S)C=S", "barrier": 245, "reaction_energy": -16, "error": 2}]}

{"reactant": "C[C@H](S)[C@]1(O)CCO1", "reactions_kj_mol": [{"product": "CC(S)C(=O)CCO", "barrier": 175, "reaction_energy": -53, "error": 2}, {"product": "C=C.CC(S)C(=O)O", "barrier": 247, "reaction_energy": -15, "error": 2, "type": "retro-[2+2] cycloaddition"}, {"product": "C[C@H]1CCO[C@]1(O)S", "barrier": 313, "reaction_energy": -60, "error": 2}, {"product": "C[C@@H]1S[C@@]1(O)CCO", "barrier": 368, "reaction_energy": -13, "error": 2}]}

{"reactant": "S=CN1CCCC1S", "reactions_kj_mol": [{"product": "S=CCCC/N=C/S", "barrier": 142, "reaction_energy": 109, "error": 2}, {"product": "S=CCCCNC=S", "barrier": 195, "reaction_energy": 60, "error": 2}, {"product": "S[C@H]1S[C@@H]2CCCN12", "barrier": 206, "reaction_energy": 80, "error": 3}, {"product": "S=CCCC/N=C\\S", "barrier": 225, "reaction_energy": 112, "error": 2}, {"product": "S.S=CN1C=CCC1", "barrier": 243, "reaction_energy": 82, "error": 2, "type": "loss of hydrogen sulfide"}, {"product": "C=S.SC1=NCCC1", "barrier": 308, "reaction_energy": 136, "error": 2}, {"product": "CCCN(C=S)C=S", "barrier": 335, "reaction_energy": 29, "error": 2}, {"product": "S/C=C\\CC/N=C/S", "barrier": 363, "reaction_energy": 108, "error": 2}, {"product": "C=CCC(S)/N=C/S", "barrier": 389, "reaction_energy": 116, "error": 2}]}